Loss of water, calculated barrier and reaction energy (gas phase, no zero-point energy; products apart; closed-shell steps only)

(barrier, reaction energy; eV)
C/C(=N/N)C1CN1O | C/C(=N/N)C1C=N1.O | 2.89 ± 0.03 | -0.47 ± 0.02
CN1C[C@H](Cl)[C@@]1(C)O | CC1=C(Cl)CN1C.O | 2.47 ± 0.03 | +1.04 ± 0.02
CSC#C/C(C)=C(/CN)CO | C=C(C#CSC)C(=C)CN.O | 3.57 ± 0.03 | +0.54 ± 0.03
OC1CCC1(Cl)Cl | ClC1(Cl)C=CC1.O | 3.39 ± 0.02 | +0.91 ± 0.02
CC(O)(O)PC(=O)Br | C/C(O)=P\C(=O)Br.O | 2.07 ± 0.03 | +0.57 ± 0.02
CC1(O)CCN=C1N | C=C1CCN=C1N.O | 3.00 ± 0.02 | +0.63 ± 0.02
C#C[C@H](C)[C@@H](C)C(=C)O | C#CC(C)C(C)=C=C.O | 3.79 ± 0.02 | +1.23 ± 0.02
CS[C@H](CO)[C@@H](Cl)Br | C=C(SC)C(Cl)Br.O | 2.87 ± 0.02 | +0.58 ± 0.02
CC[C@]1(O)C(C)=CC[C@@H]1F | C/C=C1/C(C)=CCC1F.O | 2.88 ± 0.03 | +0.42 ± 0.03
C=C1CC1C(O)(O)CC | C=C1C/C1=C(\O)CC.O | 3.07 ± 0.02 | +1.08 ± 0.02
C[C@]12C[C@@]1(N)CN2O | C[C@]12C[C@@]1(N)C=N2.O | 3.06 ± 0.02 | -0.45 ± 0.02
O=C1OC(O)(O)CCSS1 | O.O=C1CCSSC(=O)O1 | 1.90 ± 0.03 | +0.22 ± 0.03
CO[C@H](O)[C@@](C)(O)C=N | COC(O)C(C)=C=N.O | 3.67 ± 0.03 | +1.07 ± 0.03
CC(O)(O)PC(=O)Br | CC(=O)PC(=O)Br.O | 1.99 ± 0.02 | +0.36 ± 0.02
CC1(O)CCN=C1N | CC1=CCN=C1N.O | 2.97 ± 0.02 | +0.42 ± 0.02